Calculated barriers for different R in [R]COC(C)=O with phosphine (gas phase, electronic energies; relative to separate molecules; closed-shell steps only; lowest routes found; ±3 kJ/mol)

R = silyl: CC(=O)OC[SiH3].P → CC(=O)P.OC[SiH3]

barrier, kJ/mol
COC(C)=O.P → CC(=O)P.CO: 256
CC(=O)OC[SiH3].P → CC(=O)P.OC[SiH3]: 257
CC#CCOC(C)=O.P → CC#CCO.CC(=O)P: 260
COCCOC(C)=O.P → CC(=O)P.COCCO: 268
CC(=O)OCOC(F)(F)F.P → CC(=O)P.OCOC(F)(F)F: 273
CC(=O)OCN(C)C.P → CC(=O)P.CN(C)CO: 273